Isomers, calculated energies in kcal/mol (gas phase, electronic energies; best shapes found)

COS(=O)SC1=CCC1Cl < C=C/C(=C/Cl)SSOOC < COOSSC1=CCC1Cl
0.0, 48.5 ± 0.7, 54.3 ± 0.7

---

S=C(S)[C@@]12CC[C@@H](CN1)S2 < S=C(S)C1(S)CCC=CN1 ≈ SC1(S)[C@@H]2C=N[C@@]1(S)CC2 < S=C([S-])C1(S)CCC=C[NH2+]1 < S=C(S)C1([S-])CCCC=[NH+]1 < S=C(S)C1([S-])CCC=C[NH2+]1 < N=C[C@@H]1CC[C@@]1(S)C(=S)S
0.0, 4.8 ± 0.7, 4.8 ± 0.7, 14.1 ± 0.7, 15.4 ± 0.7, 18.8 ± 0.7, 20.9 ± 0.7

---

c1coc(C[SiH2]C2CCC2)c1 < O=CC=C=CC[SiH2]C1CCC1 < C1=C[C@H]2C[SiH2][C@@H]3CC[C@@H]3[C@H]1O2
0.0, 30.9 ± 0.8, 38.8 ± 0.8

---

C=C(C)C(=P)C=C(C)C < C=C(C)C1=[PH]=C1C(C)C < CC(C)=C1PC1=C(C)C < C=C(C)C(P)=C=C(C)C
0.0, 9.9 ± 0.6, 10.2 ± 0.6, 11.0 ± 0.6

---

CNc1nc(C)c(S)o1 < CNC1N=C(C)C(=S)O1 < CN/C=N/C1(C)SC1=O < C/[NH+]=c1/[nH]c(C)c([S-])o1 < C/N=C\N=C(\C)C(O)=S
0.0, 4.6 ± 0.6, 17.0 ± 0.6, 18.3 ± 0.6, 23.0 ± 0.6

---

C=C1CP2SC12 < C=C1CPC1=S < CC(=C=S)C=P
0.0, 16.6 ± 0.4, 20.0 ± 0.4

---

C[SiH2]S(C)=O < [CH2-][S+](O)[SiH2]C < C[SiH-][S+](C)O
0.0, 21.9 ± 0.4, 23.4 ± 0.3

---

[SiH3]Cc1ccc(Cl)cc1 < [SiH3]C=C1C=CC(Cl)C=C1 < C=C1C=CC([SiH3])(Cl)C=C1 < Cl[C@H]1C=C[C@]2(C=C1)C[SiH2]2 < [SiH3]CC1=C=CC(Cl)=CC1
0.0, 27.5 ± 0.6, 27.8 ± 0.6, 41.8 ± 0.7, 75.4 ± 0.7

---

N[SiH2]CCC(F)F < NC[SiH2]CC(F)F < NC[SiH2]C(F)CF < [NH3+]C[SiH-]CC(F)F
0.0, 23.6 ± 0.5, 39.6 ± 0.5, 68.4 ± 0.5

---

C[SiH](S)CN < NC[SiH2]CS < [NH3+]C[SiH-]CS
0.0, 30.4 ± 0.3, 72.6 ± 0.3